Calculated reactions, lowest barriers found (gas phase, electronic energies; reactants and products apart)

COC(C)=C=C1OC1S
* CO/C(C)=C1/C(=O)C1S, ΔE -20.2 ± 0.6 kcal/mol   barrier 18.2 ± 0.6 kcal/mol
* CO/C(C)=C1\C(=O)C1S, ΔE -21.8 ± 0.6 kcal/mol   barrier 24.2 ± 0.6 kcal/mol
* COC(C)=C=C(O)C=S, ΔE -30.6 ± 0.6 kcal/mol   barrier 24.4 ± 2.1 kcal/mol
* COC(C)=C=C(S)C=O, ΔE -26.1 ± 0.6 kcal/mol   barrier 35.8 ± 0.6 kcal/mol
* C=C(C#CC(O)S)OC, ΔE -15.6 ± 0.6 kcal/mol   barrier 39.8 ± 0.6 kcal/mol
* COC(C)C#COC=S, ΔE -4.4 ± 0.6 kcal/mol   barrier 42.0 ± 0.6 kcal/mol
* C=O.CC#C[C@H]1O[C@H]1S, ΔE 6.6 ± 0.6 kcal/mol   barrier 48.9 ± 0.6 kcal/mol

* * *

C/C=N/NCO.C=C(N)C1=NC1
* CC1N(NCO)CC(N)=C2CN21, ΔE -5.4 ± 0.9 kcal/mol   barrier 34.7 ± 0.8 kcal/mol

* * *

CSC1(O)CC1.NCCOC=O
* CSC1(OC=O)CC1.NCCO, ΔE 2.7 ± 0.8 kcal/mol   barrier 43.7 ± 0.8 kcal/mol

* * *

C=CC(C)N1OS1
* C=CC(C)N=S=O, ΔE -63.5 ± 0.5 kcal/mol   barrier 20.9 ± 2.1 kcal/mol
* C=CC(C)[N+](=O)[S-], ΔE -27.8 ± 0.5 kcal/mol   barrier 26.2 ± 2.1 kcal/mol

* * *

CC/C=C(\C)C1C=C1C=O
* CCC1OC=C=CC=C1C, ΔE -7.2 ± 0.4 kcal/mol   barrier 21.2 ± 0.4 kcal/mol
* CC/C=C(\C)CC=C=C=O, ΔE -17.4 ± 0.4 kcal/mol   barrier 45.4 ± 2.0 kcal/mol

* * *

C=C(CC(N)F)C(C)=O
* C=C(CC=N)C(C)=O.F, ΔE 15.6 ± 0.6 kcal/mol   barrier 45.2 ± 0.6 kcal/mol
* C=C(C)C(C)=O.N=CF, ΔE 18.9 ± 0.6 kcal/mol   barrier 57.5 ± 0.6 kcal/mol
* CC(=O)[C@H]1CN[C@H](F)C1, ΔE -8.3 ± 0.6 kcal/mol   barrier 60.8 ± 0.6 kcal/mol
* C=C(/C=C/F)C(C)=O.N, ΔE 22.9 ± 0.6 kcal/mol   barrier 64.8 ± 0.6 kcal/mol
* C.C=C1CC(F)NC1=O, ΔE -6.6 ± 0.6 kcal/mol   barrier 84.1 ± 0.6 kcal/mol